Lowest calculated barriers found (electronic energies, gas phase; reactants and products apart; from a machine-learned potential)

reaction, barrier, reaction energy (kcal/mol)
C[C@H]1OC2=CN[C@@H]2N1C>>CC1OC(C=N)=CN1C,11.5 ± 0.6,-40.3 ± 0.6
C[C@H]1OC2=CN[C@@H]2N1C>>C=NC(C)OC1=CNC1,46.3 ± 0.7,-5.2 ± 0.6
C[C@H]1OC2=CN[C@@H]2N1C>>C[C@H]1O[C@]23CN2[C@@H]3N1C,66.0 ± 0.6,0.5 ± 0.6
N=CNCPS.O=C[C@]12C[C@H]1N2>>N=CN(CPS)[C@H](O)[C@]12C[C@H]1N2,41.1 ± 0.8,-8.6 ± 0.8
N=CNCPS.O=C[C@]12C[C@H]1N2>>O[C@@H](N/C=N\CPS)[C@]12C[C@H]1N2,43.7 ± 0.8,-6.5 ± 0.8
C=NCC=N.N=C=C(O)SF>>N=C/C=N/CC(O)(C=N)SF,32.7 ± 0.8,-40.5 ± 0.8
C=C1C(=O)C=CCC1(C)OC>>C=O.CC1=C(C)C(=O)C=CC1,40.1 ± 0.4,2.8 ± 0.5
C=C1C(=O)C=CCC1(C)OC>>C=C1CC=CC(=O)C1=C.CO,69.9 ± 0.4,16.8 ± 0.5
C=C1C(=O)C=CCC1(C)OC>>C=C1[C@]2(C)CC=C[C@@]1(O)CO2,72.2 ± 2.0,-0.7 ± 0.4
C=C1C(=O)C=CCC1(C)OC>>C=C1C(O)=CC=CC1(C)OC,97.0 ± 0.6,10.4 ± 0.4